Calculated reaction energies (gas phase, no zero-point energy; products apart; ±0.6 kcal/mol)

From CC(=S)C1(O)CPC1

| product | reaction energy (kcal/mol) |
|---|---|
| C=C(O)C(C)=S.C=P | 22.6 |
| CC1(S)OC12CPC2 | 11.1 |
| C[C]S.O=C1CPC1 | 59.3 |
| CC(=S)C1=CPC1.O | 10.3 |
| CPCC(=O)C(C)=S | -8.8 |
| CC=S.O=C1CPC1 | 12.7 |